Substituent effects on [R]CC(=O)SC with imidazole (addition), calculated (gas phase, electronic energies; relative to separate molecules; closed-shell steps only; lowest routes found; ±0.04 eV)

R = oxiranyl: CSC(=O)CC1CO1.c1c[nH]cn1 → CS[C@](O)(C[C@@H]1CO1)n1ccnc1

| R | barrier relative to R = H (eV) | reaction energy (eV) |
|---|---|---|
| isopropyl | -0.07 | +0.11 |
| H | 0.00 | +0.01 |
| trifluoromethoxy | +0.15 | -0.10 |
| trifluoromethyl | +0.19 | -0.04 |
| oxiranyl | +0.20 | -0.02 |
| difluoromethyl | +0.31 | -0.05 |
(R = H: 2.13 eV)